Isomers by computed energy, kcal/mol (gas phase, electronic energies; best shapes found; machine-learned potential, ±0.6 kcal/mol)

CC(C#CC(=N)N)CCl  0.0
C=CC(Cl)C#CC(N)N  23.0
C[C@H]1C(=C=C(N)N)[C@H]1Cl  29.1
C[C@@H]1[C@H](Cl)C#CC1(N)N  59.1
C[C@H]1C(=C=C([NH-])[NH3+])[C@H]1Cl  70.2

---

CS(=O)CC#N  0.0
C[S+](O)[CH-]C#N  18.9
CS(=O)C=C=N  24.0
[CH2-][S+](O)CC#N  29.5

---

C=C(C=O)[C@H](C)C[C@H](O)Cl  0.0
C[C@@H](/C=C/C=O)C[C@H](O)Cl  0.2
C[C@@H]1C[C@@H](Cl)O[C@]12C[C@H]2O  10.7
C[C@H](C[C@H](O)Cl)C1=C[C@H]1O  35.5

---

CO[C@H]1[C@H](C)O[C@H](N)P1C  0.0
CO[C@H]1CCN[C@@H](O)P1C  1.1
CO[C@H]1[C@@H](C)O[C@H](N)P1C  2.1
C=C[C@H](OC)P(C)[C@@H](N)O  12.7